Computed barriers for different R in [R]C=CCCl with phosphine (addition) (gas phase, electronic energies; relative to separate molecules; lowest routes found; from a machine-learned potential, ±0.5 kcal/mol)

R = vinyl: C=C/C=C/CCl.P → C=CCC(P)CCl

barrier, kcal/mol
N#C/C=C/CCl.P → N#CCC(P)CCl: 44.6
COC(=O)/C=C/CCl.P → COC(=O)CC(P)CCl: 41.4
NC(=O)/C=C/CCl.P → NC(=O)CC(P)CCl: 41.5
C=C/C=C/CCl.P → C=CCC(P)CCl: 50.0
O=[N+]([O-])/C=C/CCl.P → O=[N+]([O-])CC(P)CCl: 39.8
C=CCCl.P → CC(P)CCl: 44.6
C#C/C=C/CCl.P → C#CCC(P)CCl: 48.5
CP(C)/C=C/CCl.P → CP(C)CC(P)CCl: 43.6